[R]CN=C=S with nitrite (addition): calculated barriers for 5 substituents R (gas phase, no zero-point energy; relative to the pair in contact; lowest routes found; from a machine-learned potential, ±0.6 kcal/mol)

R = dihydroxyboryl: O=N[O-].OB(O)CN=C=S → O=NO/C([S-])=N\CB(O)O

| R | barrier relative to R = H (kcal/mol) | reaction energy (kcal/mol) |
|---|---|---|
| amino | -2.1 | +8.9 |
| mercapto | +0.5 | +10.7 |
| bromo | -8.0 | +0.1 |
| H | 0.0 | +10.3 |
| dihydroxyboryl | -5.4 | +0.5 |
(R = H: 14.3 kcal/mol)